Computed reactions and their energies (gas phase, no zero-point energy; ±0.6 kcal/mol)

**C=C1/C(=C/N)[SiH]1CN**
→ C=C=C(C=N)[SiH2]CN: energy change -13.1 kcal/mol
→ CC1=C2[C@@H](N)NC[Si@H]12: energy change +11.8 kcal/mol
→ NC[Si@@H]1C2=C1[C@H](N)C2: energy change +28.2 kcal/mol
→ C=C1[C@@H](C=N)[Si@H]1CN: energy change -2.3 kcal/mol
→ NCC1=C2CNC[SiH]12: energy change +15.4 kcal/mol